Calculated reactions (gas phase, electronic energies; relative to the pair in contact; closed-shell steps only; from a machine-learned potential)

COC[CH2:1]C#[N:2].C[C:3]#[O+:4] → COC[CH:1]=C=[N:2][C:3](C)=[OH+:4] (addition): broken C1–H5; formed N2–C3, H5–O4; Ea = 38.0 ± 0.7 kcal/mol

C[C:4]#[O+].C[O:3]C[CH2:1]C#[N:2] → C[OH+:3]C[CH:1]=C=[N:2][C:4](C)=O (addition): broken C1–H5; formed N2–C4, O3–H5; Ea = 42.0 ± 0.6 kcal/mol

---

C[S-:2].N#C[CH2:1]C(F)F → C[SH:2].N#C[CH-:1]C(F)F (hydrogen transfer between molecules): broken C1–H3; formed H3–S2; Ea = 9.8 ± 0.6 kcal/mol

C[S-:4].N#C[CH2:1][CH:2](F)[F:3] → C[S:4][CH:2](F)[CH-:1]C#N.[FH:3] (exchange): broken C1–H5, C2–F3; formed C2–S4, F3–H5; Ea = 30.3 ± 0.6 kcal/mol

C[S-:3].N#[C:2][CH2:1]C(F)F → C[S:3][C:2]#N.FC(F)[CH2-:1] (substitution at carbon): broken C1–C2; formed C2–S3; Ea = 44.8 ± 0.6 kcal/mol

---

N#C[CH2:1]c1ccc(Cl)cc1.[OH-:2] → N#C[CH-:1]c1ccc(Cl)cc1.[OH2:2] (hydrogen transfer between molecules): broken C1–H3; formed H3–O2; Ea = 0.4 ± 0.8 kcal/mol

N#CCc1ccc(Cl)c[cH:1]1.[OH-:2] → N#CCc1ccc(Cl)c[c-:1]1.[OH2:2] (hydrogen transfer between molecules): broken C1–H3; formed H3–O2; Ea = 7.9 ± 0.8 kcal/mol

---

N#C[CH2:3][CH2:1][Cl:2].[Cl-:4] → N#C[CH:3]=[CH2:1].[Cl-:2].[ClH:4] (loss of hydrogen chloride): broken C1–Cl2, C3–H5; formed H5–Cl4; Ea = 26.2 ± 0.4 kcal/mol

N#[C:2][CH2:1]CCl.[Cl-:3] → ClC[CH2:1][Cl:3].N#[C-:2] (substitution at carbon): broken C1–C2; formed C1–Cl3; Ea = 54.1 ± 0.4 kcal/mol

---

C=CC[CH2:1]C#N.N#C[CH2-:2] → C=CC[CH-:1]C#N.N#C[CH3:2] (hydrogen transfer between molecules): broken C1–H3; formed H3–C2; Ea = 10.3 ± 0.6 kcal/mol

C=C[CH2:1]CC#N.N#C[CH2-:2] → N#C[CH3:2].[CH2-]/C=[CH:1]\CC#N (hydrogen transfer between molecules): broken C1–H3; formed H3–C2; Ea = 14.9 ± 0.6 kcal/mol

C=[CH:1]CCC#N.N#C[CH2-:2] → [CH2-][CH:1](CCC#N)[CH2:2]C#N (addition): formed C1–C2; Ea = 16.9 ± 0.6 kcal/mol

N#CCCC=[CH2:1].N#C[CH2-:2] → N#CCCC=[CH-:1].N#C[CH3:2] (hydrogen transfer between molecules): broken C1–H3; formed H3–C2; Ea = 23.8 ± 0.7 kcal/mol

C=CCCC#[N:1].N#C[CH2-:2] → C=CCC/[C-]=[N:1]\[CH2:2]C#N (addition): formed N1–C2; Ea = 39.8 ± 0.7 kcal/mol

---

C[C+:2](C)C.N#CC[c:1]1cccs1 → C[C:2](C)(C)[C:1]1(CC#N)C=CC=[S+]1 (addition): formed C1–C2; Ea = 0.9 ± 0.8 kcal/mol

---

N#[C:2][CH2:1]C1CCC1.[Cl-:3] → C1CC([CH2:1][Cl:3])C1.N#[C-:2] (substitution at carbon): broken C1–C2; formed C1–Cl3; Ea = 52.2 ± 0.6 kcal/mol

N#CCC1C[CH2:1][CH2:2]1.[Cl-:3] → N#CCC(C[CH2:1][Cl:3])[CH2-:2] (two become one): broken C1–C2; formed C1–Cl3; Ea = 63.2 ± 0.6 kcal/mol

N#CCC1C[CH2:2][CH2:1]1.[Cl-:3] → N#CCC(C[CH2-:2])[CH2:1][Cl:3] (two become one): broken C1–C2; formed C1–Cl3; Ea = 64.6 ± 0.6 kcal/mol

---

N#[C:2][CH2:1]C(N)=O.[Cl-:3] → N#[C-:2].NC(=O)[CH2:1][Cl:3] (substitution at carbon): broken C1–C2; formed C1–Cl3; Ea = 60.7 ± 0.5 kcal/mol

N#C[CH2:1][C:2](N)=O.[Cl-:3] → N#C[CH2-:1].N[C:2](=O)[Cl:3] (substitution at carbon): broken C1–C2; formed C2–Cl3; Ea = 63.0 ± 0.5 kcal/mol

---

N#CC[OH:1].N#C[CH2-:2] → N#CC[O-:1].N#C[CH3:2] (hydrogen transfer between molecules): broken O1–H3; formed H3–C2; Ea = 0.4 ± 0.5 kcal/mol

N#C[CH2-:2].N#C[CH2:1]O → N#C[CH-:1]O.N#C[CH3:2] (hydrogen transfer between molecules): broken C1–H3; formed H3–C2; Ea = 22.6 ± 0.5 kcal/mol

N#C[CH2-:3].N#[C:2][CH2:1]O → N#C[CH2:3][CH2:1]O.N#[C-:2] (substitution at carbon): broken C1–C2; formed C1–C3; Ea = 44.8 ± 0.5 kcal/mol

---

N#CCCC#[CH:1].N#C[CH2-:2] → N#CCCC#[C-:1].N#C[CH3:2] (hydrogen transfer between molecules): broken C1–H3; formed H3–C2; Ea = 10.8 ± 0.6 kcal/mol

C#[C:1]CCC#N.N#C[CH2-:2] → [CH-]=[C:1](CCC#N)[CH2:2]C#N (addition): formed C1–C2; Ea = 11.8 ± 0.6 kcal/mol

N#CCCC#[CH:1].N#C[CH2-:2] → N#CCC/[C-]=[CH:1]\[CH2:2]C#N (addition): formed C1–C2; Ea = 14.6 ± 0.6 kcal/mol

C#CCCC#[N:1].N#C[CH2-:2] → C#CCC/[C-]=[N:1]\[CH2:2]C#N (addition): formed N1–C2; Ea = 40.1 ± 0.7 kcal/mol

---

N#CCC1[CH2:1][O:2]1.N#C[CH2-:3] → N#CCC([CH2:1][CH2:3]C#N)[O-:2] (two become one): broken C1–O2; formed C1–C3; Ea = 11.5 ± 0.6 kcal/mol

N#CC[CH:1]1O[CH2:2]1.N#C[CH2-:3] → N#CC[CH-:1]O[CH2:2][CH2:3]C#N (two become one): broken C1–C2; formed C2–C3; Ea = 37.1 ± 0.7 kcal/mol

C([CH2-:3])#[N:4].C1OC1C[C:1]#[N:2] → C(#[CH:3])[N-:4][C:1](CC1CO1)=[NH:2] (addition): broken C3–H5; formed C1–N4, N2–H5; Ea = 49.3 ± 0.6 kcal/mol

C([CH2:1]C1CO1)#[N:2].[CH2-][C:3]#[N:4] → C=[CH:3][N-:4][N:2]=C=[CH:1]C1CO1 (addition): broken C1–H5; formed N2–N4, H5–C3; Ea = 76.9 ± 2.1 kcal/mol

---

C[O-:2].N#CC[CH2:1]C#N → C[OH:2].N#CC[CH-:1]C#N (hydrogen transfer between molecules): broken C1–H3; formed H3–O2; Ea = 3.8 ± 0.6 kcal/mol

C[O-:3].N#CC[CH2:1][C:2]#N → C[O:3][CH2:1]CC#N.N#[C-:2] (substitution at carbon): broken C1–C2; formed C1–O3; Ea = 34.7 ± 0.6 kcal/mol